Calculated reaction path (gas phase, no zero-point energy; from a machine-learned potential, ±0.6 kcal/mol)

NC([O-])Cc1ccco1 → NC1(CC=O)C=C[CH-]O1 ([1,3] shift of a group)

17
reactant, positions in Å
C -0.784 -0.365 -1.869
C -0.240 -1.182 -0.620
O -0.953 -1.158 -2.904
C -0.018 -0.412 0.618
C 1.088 0.130 1.207
C 0.637 0.864 2.352
C -0.710 0.717 2.379
O -1.126 -0.052 1.338
H -1.710 0.137 -1.497
H -0.971 -1.972 -0.449
H 0.697 -1.637 -0.946
H 2.099 0.011 0.859
H 1.228 1.424 3.056
H -1.480 1.079 3.036
N 0.165 0.765 -2.180
H 0.759 0.364 -2.900
H 0.757 0.982 -1.381

17
transition state, 35.0 kcal/mol above the reactant
C -1.239 -0.876 -1.853
C -0.219 -1.320 -0.837
O -1.303 -1.349 -2.972
C 0.087 -0.267 0.174
C 1.236 -0.172 0.972
C 0.854 0.592 2.112
C -0.491 0.776 2.049
O -0.995 0.138 0.930
H -2.005 -0.185 -1.482
H -0.597 -2.226 -0.344
H 0.696 -1.588 -1.364
H 2.232 -0.434 0.660
H 1.494 0.957 2.899
H -1.212 1.227 2.703
N 0.042 1.181 -1.339
H 1.051 1.264 -1.470
H -0.191 1.974 -0.741

17
product, 24.1 kcal/mol relative to the reactant
C -1.337 -1.022 -1.848
C -0.207 -1.256 -0.890
O -1.427 -1.536 -2.946
C 0.098 -0.024 -0.045
C 1.219 -0.143 0.946
C 0.758 0.584 2.071
C -0.572 0.876 1.938
O -1.054 0.276 0.746
H -2.129 -0.354 -1.477
H -0.488 -2.064 -0.211
H 0.677 -1.574 -1.444
H 2.245 -0.128 0.596
H 1.349 0.868 2.930
H -1.331 1.111 2.665
N 0.220 1.110 -1.034
H 1.148 1.030 -1.444
H 0.267 1.942 -0.452

Changing bonds at start, saddle and product (Å; atoms numbered as listed): C1–N15 1.51, 2.48, 2.76; C4–N15 3.04, 2.09, 1.51


C#CO/C=C(/C)N(C)O → C#CO/C=C(/C)N=C.O (loss of water)

18
reactant, positions in Å
C -3.137 -2.615 0.198
C -2.364 -1.699 0.277
O -1.554 -0.682 0.369
C -0.204 -0.992 0.161
C 0.745 -0.085 -0.102
C 2.136 -0.592 -0.336
N 0.551 1.297 -0.311
C -0.556 1.942 0.383
O 1.738 1.996 0.094
H -3.828 -3.415 0.127
H 0.016 -2.046 0.192
H 2.150 -1.677 -0.298
H 2.490 -0.272 -1.316
H 2.824 -0.201 0.408
H -1.489 1.526 0.025
H -0.486 1.809 1.466
H -0.519 3.000 0.145
H 2.015 2.430 -0.716

18
transition state, 54.2 kcal/mol above the reactant
C -3.268 -2.587 -0.178
C -2.471 -1.698 -0.054
O -1.632 -0.706 0.101
C -0.318 -0.990 -0.198
C 0.635 -0.038 -0.373
C 2.015 -0.493 -0.739
N 0.450 1.309 -0.389
C -0.479 1.928 0.429
O 1.772 1.817 1.349
H -3.978 -3.365 -0.289
H -0.119 -2.034 -0.389
H 2.064 -1.571 -0.884
H 2.340 0.011 -1.646
H 2.691 -0.205 0.067
H -1.233 1.311 0.909
H 0.277 2.245 1.274
H -0.852 2.850 -0.006
H 2.631 1.943 1.784

18
product, -31.1 kcal/mol relative to the reactant
C -3.289 -2.313 -1.586
C -2.500 -1.510 -1.164
O -1.659 -0.622 -0.709
C -0.415 -1.124 -0.332
C 0.483 -0.335 0.257
C 1.853 -0.822 0.604
N 0.264 1.040 0.489
C -0.725 1.401 1.200
O 2.379 3.020 0.117
H -3.995 -3.012 -1.954
H -0.226 -2.150 -0.609
H 1.978 -1.867 0.337
H 2.601 -0.225 0.086
H 2.031 -0.711 1.675
H -1.414 0.694 1.659
H 1.654 2.377 0.095
H -0.882 2.462 1.355
H 2.385 3.422 -0.751

Changing bonds at start, saddle and product (Å; atoms numbered as listed): N7–O9 1.44, 2.24, 2.92; C8–H16 1.09, 1.18, 2.80; O9–H16 2.62, 1.56, 0.97


C=[OH+].FCCl → FC[OH+]CCl

10
reactant, positions in Å
C 1.222 -0.587 -1.336
F 1.319 -0.081 -0.069
Cl -0.510 -0.871 -1.667
H 1.730 -1.541 -1.391
H 1.580 0.147 -2.048
C -0.968 0.654 1.689
O -1.567 0.759 0.608
H -1.374 1.220 2.520
H -0.086 0.025 1.776
H -1.172 0.218 -0.151

10
transition state, 24.5 kcal/mol above the reactant
C 0.865 0.349 -1.532
F 0.591 -1.041 0.605
Cl 0.458 -0.760 -2.606
H 1.772 0.205 -0.958
H 0.258 1.240 -1.437
C -0.292 -0.235 1.328
O -1.001 0.524 0.414
H 0.314 0.421 1.943
H -0.923 -0.894 1.915
H -1.865 0.131 0.259

10
product, 2.8 kcal/mol relative to the reactant
C 0.214 0.719 -1.025
F 0.747 -1.541 0.651
Cl 0.009 -0.301 -2.396
H 1.232 0.708 -0.656
H -0.175 1.714 -1.203
C 0.082 -0.532 1.197
O -0.625 0.188 0.115
H 0.749 0.205 1.630
H -0.702 -0.875 1.866
H -1.356 -0.345 -0.251

Changing bonds at start, saddle and product (Å; atoms numbered as listed): C1–F2 1.37, 2.56, 2.86; C1–O7 3.66, 2.70, 1.51; F2–C6 2.98, 1.40, 1.33